Computed reactions, easiest found (gas phase, no zero-point energy; reactants and products apart; ±0.7 kcal/mol)

# CC(F)SC=O.O=C1PCC1Cl

| product | barrier (kcal/mol) | reaction energy (kcal/mol) | kind |
|---|---|---|---|
| C[C@@H](F)S[C@H](O)P1C[C@@H](Cl)C1=O | 44.4 | -9.2 | addition |

# N/C=N/C1(N)CNC=C=N1

| product | barrier (kcal/mol) | reaction energy (kcal/mol) | kind |
|---|---|---|---|
| N#CCNCC(=N)/N=C/N | 10.3 | -46.2 |  |
| N=CNC1(N)CNC=C=N1 | 46.4 | -1.8 | [1,3] hydrogen shift |
| N=C1CNC=C=N1.N=CN | 57.1 | 15.8 |  |